Calculated start, saddle point and product (electronic energies, gas phase; ±2 kJ/mol)

COC(=O)C(C)OC(C)=O → C=O.CC(=O)OC(C)[C]O (loss of formaldehyde)

Reactant (Å):
C -0.421 2.851 -2.089
C -0.845 1.999 -0.933
O -1.814 2.179 -0.242
O 0.020 0.979 -0.761
C -0.272 0.095 0.318
C 0.355 0.606 1.602
C 0.259 -1.267 -0.086
O 0.800 -1.528 -1.124
O 0.015 -2.141 0.905
C 0.429 -3.496 0.685
H -0.363 2.239 -2.987
H -1.130 3.658 -2.226
H 0.573 3.250 -1.900
H -1.352 0.018 0.437
H -0.045 1.593 1.824
H 0.123 -0.063 2.426
H 1.436 0.674 1.491
H 0.904 -3.591 -0.284
H -0.455 -4.123 0.740
H 1.124 -3.763 1.476

Transition state (Å), 435 kJ/mol above it:
C -0.242 2.613 -2.335
C -0.755 2.001 -1.068
O -1.692 2.395 -0.425
O -0.016 0.925 -0.722
C -0.421 0.266 0.492
C 0.215 0.934 1.702
C -0.060 -1.173 0.471
O 0.517 -1.628 -0.516
O -0.091 -3.032 1.578
C 0.486 -3.797 0.756
H -0.190 1.857 -3.115
H -0.897 3.423 -2.634
H 0.766 2.989 -2.171
H -1.507 0.316 0.577
H -0.112 1.969 1.745
H -0.088 0.419 2.610
H 1.301 0.899 1.621
H 0.690 -2.713 -0.293
H -0.109 -4.459 0.117
H 1.550 -4.031 0.883

Product (Å), at 349 kJ/mol:
C -0.203 3.852 -2.979
C -0.790 3.345 -1.697
O -1.767 3.793 -1.152
O -0.078 2.308 -1.222
C -0.535 1.747 0.022
C 0.088 2.491 1.191
C -0.278 0.281 0.140
O 0.179 -0.181 -0.995
O 0.321 -8.929 3.928
C 0.875 -9.530 3.043
H -0.153 3.042 -3.702
H -0.814 4.662 -3.361
H 0.812 4.201 -2.802
H -1.624 1.848 0.073
H -0.198 3.539 1.148
H -0.261 2.063 2.127
H 1.173 2.410 1.153
H 0.314 -1.128 -0.882
H 0.310 -10.028 2.241
H 1.972 -9.612 2.998

Bond lengths, start to saddle to product (Å; atoms in order): C7–O9 1.34, 2.16, 9.98; C10–H18 1.08, 1.52, 9.29; O8–H18 2.23, 1.12, 0.96


CS/C(O)=C(\N)C(C)O → CC(O)C(N)=C=O.CS (loss of methanethiol)

Reactant (Å):
C 1.030 -2.514 2.140
S 1.651 -1.875 0.564
C 0.256 -0.954 0.045
O -0.884 -1.673 -0.286
C 0.259 0.387 -0.054
N 1.354 1.193 0.239
C -0.926 1.129 -0.614
C -0.697 1.510 -2.067
O -1.087 2.291 0.203
H 1.785 -3.197 2.526
H 0.101 -3.053 1.985
H 0.878 -1.700 2.843
H -0.596 -2.469 -0.738
H 1.073 2.065 0.660
H 2.071 0.717 0.767
H -1.805 0.493 -0.529
H 0.211 2.103 -2.159
H -0.598 0.613 -2.677
H -1.542 2.086 -2.445
H -1.752 2.846 -0.206

Transition state (Å), 219 kJ/mol above it:
C 0.939 -2.357 2.167
S 1.518 -2.056 0.483
C 0.090 -1.013 -0.117
O -0.769 -1.907 -0.499
C 0.174 0.328 -0.146
N 1.313 1.104 0.177
C -0.992 1.111 -0.671
C -0.723 1.659 -2.062
O -1.210 2.172 0.268
H 1.425 -3.254 2.541
H -0.139 -2.477 2.136
H 1.218 -1.503 2.777
H 0.449 -2.811 -0.181
H 1.071 1.832 0.835
H 2.082 0.559 0.535
H -1.859 0.449 -0.693
H 0.184 2.259 -2.060
H -0.603 0.836 -2.765
H -1.560 2.273 -2.400
H -1.824 2.792 -0.129

Product (Å), at 91 kJ/mol:
C 1.657 -2.717 2.280
S 2.355 -2.239 0.678
C -0.885 -0.673 0.316
O -1.217 -1.741 0.655
C -0.464 0.498 -0.125
N 0.806 1.028 0.260
C -1.365 1.331 -0.983
C -0.674 1.793 -2.252
O -1.767 2.446 -0.181
H 1.669 -3.796 2.399
H 0.647 -2.336 2.391
H 2.298 -2.271 3.036
H 1.401 -2.787 -0.081
H 0.728 1.600 1.091
H 1.485 0.295 0.419
H -2.248 0.735 -1.242
H 0.244 2.320 -2.001
H -0.431 0.940 -2.882
H -1.329 2.458 -2.818
H -2.129 3.116 -0.765

Changing bonds at start, saddle and product (Å; atoms numbered as listed): S2–C3 1.75, 1.87, 3.62; O4–H13 0.96, 1.55, 2.91; S2–H13 2.66, 1.47, 1.34